Easiest reactions found, calculated (electronic energies, gas phase; reactants and products apart; closed-shell steps only; from a machine-learned potential)

reaction, barrier, reaction energy (kJ/mol)
CCCOC(C)([O-])O>>[CH2-]C(O)(O)OCCC,224 ± 1,163 ± 1
CCCOC(C)([O-])O>>CCCOCC([O-])O,273 ± 1,81 ± 1
C[C@]12N[C@H]1OCO2>>C=O.CC(=N)C=O,151 ± 2,-1 ± 2
C[C@]12N[C@H]1OCO2>>CC1=NC1OCO,249 ± 2,45 ± 2
C[C@]12N[C@H]1OCO2>>CC1(OCO)C=N1,258 ± 2,57 ± 2
C[Si]1(F)C=N1.O[C@H]1C[C@@H]1S>>C=N[Si@](C)(F)O[C@H]1C[C@@H]1S,40 ± 3,-321 ± 3
C[Si]1(F)C=N1.O[C@H]1C[C@@H]1S>>C[Si@@](O)(F)/C=N\[C@H]1C[C@@H]1S,186 ± 3,-295 ± 3
CCOC(=O)CCN>>C=C.NCCC(=O)O,232 ± 2,76 ± 2
CCOC(=O)CCN>>CCO.O=C1CCN1,265 ± 2,113 ± 2
CCOC(=O)CCN>>CCO.NCC=C=O,326 ± 2,181 ± 2
CCOC(=O)CCN>>CCO/C(O)=C/CN,329 ± 2,112 ± 2
CCOC(=O)CCN>>C=N.CCOC(C)=O,345 ± 9,94 ± 2
CCOC(=O)CCN>>CC=O.NCC[C]O,451 ± 2,342 ± 2